Calculated reaction energies (electronic energies, gas phase; reactants and products apart; closed-shell steps only; machine-learned potential, ±3 kJ/mol)

reaction, reaction energy (kJ/mol)
F[B-](F)(F)[O+]1CC1CBr >> FB(F)OCC(F)CBr  -41
F[B-](F)(F)[O+]1CC1CBr >> FCC(CBr)OB(F)F  -39
C=C=C1CC1.OC1(F)CP1 >> C=C=C1CC1.O=C(F)CP  -105
N#CC/C(O)=C/c1ccncc1 >> N#CCC(=O)/C=C1/C=CN=CC1  77
N#CC/C(O)=C/c1ccncc1 >> N#C[C@H]1[C@@H](O)[C@@H]1c1ccncc1  63
N#CC/C(O)=C/c1ccncc1 >> CC#N.O=C=Cc1ccncc1  64
O/C(=C/OC(F)(F)F)CCF >> O=C(CCF)COC(F)(F)F  -39
O/C(=C/OC(F)(F)F)CCF >> CCF.O=C=COC(F)(F)F  128